Lowest calculated barriers found (gas phase, electronic energies; relative to the pair in contact; products in contact; ±3 kJ/mol)

reaction, reaction energy, barrier (kJ/mol)
CC(=O)/C=C/CCl.O=[N+]=O>>C=C(/C=C/CCl)O[N+](=O)O,+118,165
O=C/C=C/CCl.[BH4-]>>B.[O-]/C=C\CCCl,+33,47
O=C/C=C/CCl.[BH4-]>>B.C/C=C/C=O.[Cl-],-41,72
O=C/C=C/CCl.[BH4-]>>B.C=CCC=O.[Cl-],-32,93
CC(C)/C=C/CCl.C[O-]>>CC(C)/C=C/[CH-]Cl.CO,-5,11
CC(C)/C=C/CCl.C[O-]>>COC/C=C/C(C)C.[Cl-],-191,16
CC(C)/C=C/CCl.C[O-]>>CC(C)/[C-]=C/CCl.CO,+15,18
[C-]#N.[SiH3]/C=C/CCl>>N#CC/C=C/[SiH3].[Cl-],-166,43
[C-]#N.[SiH3]/C=C/CCl>>C#N.[SiH3]/C=C/[CH-]Cl,+35,54
[C-]#N.[SiH3]/C=C/CCl>>N#CC([CH-][SiH3])CCl,+3,61
CC(=O)[O-].OC/C=C/CCl>>CC(=O)OC/C=C/CO.[Cl-],-72,52
CC(=O)[O-].OC/C=C/CCl>>C=CC(CO)OC(C)=O.[Cl-],-85,72
CC(=O)[O-].OC/C=C/CCl>>C=C=CCO.CC(=O)O.[Cl-],-3,105
CS(=O)(=O)/C=C\CCl.C[S-]>>CSC/C=C\S(C)(=O)=O.[Cl-],-125,35
CS(=O)(=O)/C=C\CCl.C[S-]>>CS.CS(=O)([O-])=C/C=C\Cl,+41,68
CS(=O)(=O)/C=C\CCl.C[S-]>>CSC.O=S([O-])/C=C\CCl,-39,126